Calculated reaction energies (gas phase, electronic energies; reactants and products apart; closed-shell steps only; machine-learned potential)

reaction, reaction energy (kcal/mol)
C=C(CC(C)OC)OCC >> C=C.COC(C)CC(C)=O  +7.1 ± 0.4
C=C(CC(C)OC)OCC >> C=C(C)OCC.C=COC  +21.4 ± 0.4
C=C(CC(C)OC)OCC >> CCCC(=O)CC(C)OC  -18.9 ± 0.4
C=C(CC(C)OC)OCC >> C=CCC(=C)OCC.CO  +19.7 ± 0.4
C=C(CC(C)OC)OCC >> C=C(CCC)OCC.C=O  +11.2 ± 0.4
C=C1NC1C=O.OC1=C(S)CN1 >> C[C@]1([C@]2(O)NCC2=S)N[C@@H]1C=O  -39.4 ± 0.8
CC1(CO)NCN1 >> C=N.CC(=N)CO  +6.2 ± 0.5
CC(C)=CC(CCl)OC#N >> CC(C)(/C=C/CCl)N=C=O  -24.6 ± 0.7
CC(C)=CC(CCl)OC#N >> CC(C)=C/C=C\Cl.N=C=O  -11.0 ± 0.7
CC(C)=CC(CCl)OC#N >> CC(C)=C=CCCl.N=C=O  +4.1 ± 0.7
CC(C)=CC(CCl)OC#N >> C=C(C=C(C)C)OC#N.Cl  +16.2 ± 0.7
C[C@H](N)C[C@@H](O)Cl >> CC(N)CC=O.Cl  +12.9 ± 0.5
C[C@H](N)C[C@@H](O)Cl >> CC(N)/C=C/O.Cl  +21.5 ± 0.5
C[C@H](N)C[C@@H](O)Cl >> C/C=C\C(O)Cl.N  +19.5 ± 0.5
C[C@H](N)C[C@@H](O)Cl >> C[C@H](N)[C@@H](O)CCl  +2.1 ± 0.5
C[C@H](N)C[C@@H](O)Cl >> C=CCC(O)Cl.N  +17.8 ± 0.5
C[C@H](N)C[C@@H](O)Cl >> CC(N)/C=C/Cl.O  +19.0 ± 0.5
CCON(C)C(C)N >> C/N=C(/C)N.CCO  -28.2 ± 0.6
CCON(C)C(C)N >> C=NC(C)N.CCO  -16.3 ± 0.6